Isomers by computed energy, kJ/mol (electronic energies, gas phase; best shapes found; machine-learned potential, ±3 kJ/mol)

isomer,energy
CC#CC1=COCCC1F,0
CC#C/C(C=O)=C(\F)CC,12
C=CC(F)/C(C#CC)=C\O,74

isomer,energy
C=CCCC(C)=C=NF,0
CC1[C]N(F)CC12CC2,71
CC1=C(F)N1CC1CC1,73
CC#CN(F)CC1CC1,101

isomer,energy
CC(=S)C1=PC(C)CC1,0
CC1CCC(=C=S)P1C,18
C=CCCC(=C=S)PC,119
C=PC(C)CCC=C=S,144

isomer,energy
C/C(N)=C(\S)C(N)=O,0
NC(=O)[C@@H]1C[C@H](N)S1,47
CC(N)C(=S)C(N)=O,55
CC(N)C(=S)C(=N)O,110
C[C@@H](N)[C@]1(S)OC1=N,218